Computed reactions, easiest found (electronic energies, gas phase; reactants and products apart; machine-learned potential, ±0.6 kcal/mol)

reaction, barrier, reaction energy (kcal/mol)
CC1=CC1C=S.CCC1=C(Br)ON1>>CCC1=NO[C@@]1(Br)[C@@]1(C)C[C@@H]1C=S,17.1,-66.4
CC1=CC1C=S.CCC1=C(Br)ON1>>CC[C@@]1(S/C=C2C=C\2C)NO[C@H]1Br,30.4,-25.1
C=CCC[Si@@H](C)[C@@H](N)S>>C=CCC[Si@@H](C)[C@@H]([NH3+])[S-],33.2,21.5
C=CCC[Si@@H](C)[C@@H](N)S>>C=CCC[SiH](C)C=N.S,40.6,20.7
C=CCC[Si@@H](C)[C@@H](N)S>>C=CCC[C@@H](N)[Si@@H](C)S,44.8,-16.7
C=CCC[Si@@H](C)[C@@H](N)S>>C[Si]1(C(N)S)CCCC1,68.3,-23.4
C=NC#CBO.O=N/C=C/F>>OBC1=C=NCON1/C=C/F,15.4,-13.5